Calculated barriers (electronic energies, gas phase; relative to separate molecules)

Reactant: C/C=C(C)\C(O)=C(\C)CO
Product: C=C/C(C)=C(/O)C(C)CO
Barrier: 167 ± 2 kJ/mol

Reactant: C/C=C(C)\C(O)=C(\C)CO
Product: CC/C(C)=C(O)\C(C)=C/O
Barrier: 206 ± 2 kJ/mol

Reactant: C/C=C(C)\C(O)=C(\C)CO
Product: CCC1(C)OCC(C)=C1O
Barrier: 240 ± 2 kJ/mol

Reactant: C/C=C(C)\C(O)=C(\C)CO
Product: C/C=C(/C)C(=O)C(C)CO
Barrier: 257 ± 2 kJ/mol

Reactant: C/C=C(C)\C(O)=C(\C)CO
Product: C=CC(C)=C=C(C)CO.O
Barrier: 315 ± 2 kJ/mol

Reactant: C/C=C(C)\C(O)=C(\C)CO
Product: C.CC=C=C(O)/C(C)=C\O
Barrier: 399 ± 2 kJ/mol

Reactant: C=C(C)C(CSC)(OC)OC
Product: C=O.COC(CSC)=C(C)C
Barrier: 197 ± 3 kJ/mol

Reactant: NC1COC(=O)C1=S
Product: N=C1COC(=O)C1S
Barrier: 136 ± 2 kJ/mol

Reactant: NC1COC(=O)C1=S
Product: O=C1NC(CO)C1=S
Barrier: 279 ± 2 kJ/mol

Reactant: NC1COC(=O)C1=S
Product: N=CCOC(O)=C=S
Barrier: 291 ± 3 kJ/mol

Reactant: NC1COC(=O)C1=S
Product: NC(C=O)C(S)=C=O
Barrier: 325 ± 2 kJ/mol

Reactant: NC1COC(=O)C1=S
Product: NC(C=O)C(=S)C=O
Barrier: 330 ± 2 kJ/mol

Reactant: COC(Br)(CCN)OC
Product: Br.COC(=CCN)OC
Barrier: 95 ± 3 kJ/mol

Reactant: COC(Br)(CCN)OC
Product: COC(=CC[NH3+])OC.[Br-]
Barrier: 199 ± 3 kJ/mol

Reactant: COC(Br)(CCN)OC
Product: CBr.COC(=O)CCN
Barrier: 243 ± 3 kJ/mol

Reactant: COC(Br)(CCN)OC
Product: COC.NCCC(=O)Br
Barrier: 272 ± 3 kJ/mol

Reactant: COC(Br)(CCN)OC
Product: C=N.COC(C)(Br)OC
Barrier: 442 ± 3 kJ/mol

Reactant: COC(Br)(CCN)OC
Product: COC(Br)(CC=N)OC.[H][H]
Barrier: 460 ± 3 kJ/mol

Reactant: C#C/N=C\C.CC1CC=NP1
Product: C[C@H]1C[C@@H]2[C@@H](C)N=C=CN2P1
Barrier: 94 ± 3 kJ/mol

Reactant: C#C/N=C\C.CC1CC=NP1
Product: C=C(/N=C\C)[C@H]1C[C@@H](C)P=N1
Barrier: 100 ± 3 kJ/mol

Reactant: C#C/N=C\C.CC1CC=NP1
Product: C=C=[N+]=CC.CC1CC=N[P-]1
Barrier: 104 ± 9 kJ/mol

Reactant: NC1(Cl)COC1.O=C1SOC([O-])=C=[S+]1
Product: [O-]C1=C=[S+]C(O)(NC2(Cl)COC2)SO1
Barrier: 149 ± 4 kJ/mol